Isomers, calculated energies in kJ/mol (electronic energies, gas phase; best shapes found)

isomer,energy
CCC(C)(C)COC=O,0
CC[C@]1(C)CO[C@@H](O)C1,23 ± 2
CC1OCOCC1(C)C,47 ± 2
CC(C)(CO)CCC=O,52 ± 2
CCC(C)(CO)CC=O,59 ± 2

---

isomer,energy
C[C@]12OCS[C@@]1(O)CCC2=N,0
CC[C@]1(O)SCO[C@]1(C)C#N,13 ± 3
CCC(=O)SCOC(C)C#N,24 ± 3
CCC(=O)C(C)(C#N)OCS,61 ± 3
CCC(O)(SC=O)C(C)=C=N,90 ± 3
C/C=C(/O)C(C)(C#N)OCS,113 ± 3
CC[C@]1(O)S[C@@H]2N[C][C@@]1(C)O2,166 ± 3

---

isomer,energy
C[C@H]1PC[C@H]1C=C=N,0
C[C@H]1PC[C@H]1C#CN,47 ± 2
C=CPCC=C=CN,58 ± 2
C=CC(C#CN)CP,84 ± 2

---

isomer,energy
C=CC#C[C@@H]1[C@@H](Cl)CO[C@@H]1Cl,0
C=CC#C[C@H](C(=C)Cl)[C@H](O)Cl,30 ± 3
C=C=C=C1[C@@H]([C@H](O)Cl)[C@]1(C)Cl,135 ± 3

---

isomer,energy
CCC1=NCC1=O,0
C/C=C1\NCC1=O,12 ± 2
C/C=C1/NCC1=O,14 ± 2
C=NC(=C=O)CC,35 ± 2
CCC1=NC1C=O,56 ± 2
C/C=C1/N2CC12O,180 ± 2
CCC1=NC=C1O,185 ± 2

---

isomer,energy
OC/N=C(\O)Cl,0
OC/N=C(/O)Cl,1 ± 2
C=NC(O)(O)Cl,11 ± 2

---

isomer,energy
CO[C@]1(C)S[C@@H](C)O[C@@]1(C)Br,0
CO[C@]1(C)S[C@@H](C)OC[C@@H]1Br,4 ± 3
CO[C@]1(C)S[C@@H](C)O[C@]1(C)Br,5 ± 3
C=C(Br)[C@](C)(OC)S[C@@H](C)O,72 ± 3

---

isomer,energy
CC(C)NC(=O)ON,0
CC(N)CC(=O)ON,37 ± 2
C[C@H]1C[C@@](O)(ON)N1,134 ± 2

---

isomer,energy
CC[C@H]1CB[C@@H](C)[C@@H]1C,0
BC[C@H]1CC[C@@H](C)[C@@H]1C,41 ± 3
B/C(C)=C(/C)C(C)CC,85 ± 3
BC/C(=C\C)C(C)CC,98 ± 3
BCC(CC)/C(C)=C/C,104 ± 3
B[C@H](C)[C@H](C)/C(C)=C/C,110 ± 3

---

isomer,energy
COC(O)(CS(C)(=O)=O)C(N)=O,0
COC(C)(O)C(=O)NS(C)(=O)=O,33 ± 4
C=S(=O)(O)CC(O)(OC)C(N)=O,186 ± 4